Computed reactions, easiest found (electronic energies, gas phase; products apart; closed-shell steps only; machine-learned potential, ±0.6 kcal/mol)

Start: O=[N+]([O-])O[C@H]1C[C@@H](CO)CO1
→ O=C1CC(CO)CO1.O=NO: energy change -34.7 kcal/mol, barrier 48.0 kcal/mol

---

Start: [N-]=[N+]=N[C@H]1C[C@H](S)CO1
→ N#N.SC1CN=COC1: energy change -55.2 kcal/mol, barrier 35.4 kcal/mol  (loss of nitrogen)
→ SC1C=COC1.[N-]=[N+]=N: energy change 20.2 kcal/mol, barrier 41.0 kcal/mol
→ N=N/N=C1/CC(S)CO1: energy change 5.8 kcal/mol, barrier 60.7 kcal/mol  ([1,4] hydrogen shift)
→ [N-]=[N+]=NCC(S)CC=O: energy change 4.7 kcal/mol, barrier 70.9 kcal/mol

---

Start: CP(C)(=O)C1CCCO1
→ C=P(C)(O)C1CCCO1: energy change 37.1 kcal/mol, barrier 59.7 kcal/mol  ([1,3] hydrogen shift)
→ CP(C)(O)=C1CCCO1: energy change 47.5 kcal/mol, barrier 63.5 kcal/mol  ([1,3] hydrogen shift)
→ CP1(C)(O)C2CCC1O2: energy change 48.8 kcal/mol, barrier 68.2 kcal/mol
→ CP1(C)(O)C2COC1C2: energy change 55.6 kcal/mol, barrier 68.5 kcal/mol
→ CP1(C)(O)C2CCOC21: energy change 59.3 kcal/mol, barrier 68.7 kcal/mol
→ CP12(C)OCCCC1O2: energy change 30.0 kcal/mol, barrier 72.5 kcal/mol
→ CC1CCCOP1(C)=O: energy change -29.7 kcal/mol, barrier 79.1 kcal/mol
→ C=CCC(O)P(C)(C)=O: energy change 8.2 kcal/mol, barrier 82.0 kcal/mol
→ CP1(C)=COCCCO1: energy change 54.7 kcal/mol, barrier 90.5 kcal/mol  ([1,3] shift of a group)